Ring closure (ring of 6), calculated reaction energy and barrier (electronic energies, gas phase; machine-learned potential)

(reaction energy, barrier; kcal/mol)
N=C[C@@H]1CSC(=C=S)[C@H]1OCl>>[S-]C1=C2SC[C@@H](C=[NH+]1)[C@@H]2OCl  32.8 ± 2.2  39.1 ± 0.8
C=C=C=C(/N=C/O)C(C)OC>>CO[C@@H](C)C1=N[C@H](O)CC#C1  22.9 ± 0.8  45.0 ± 0.8
C=C=C=C(C)C#CN=O>>CC1=C=C(N=O)CC#C1  33.6 ± 2.1  47.4 ± 2.2
N=NC#C/C(O)=C\O>>OC1=C=C=NNC1O  22.9 ± 0.6  50.8 ± 0.6